Ring closure (ring of 4), calculated (electronic energies, gas phase; closed-shell steps only; machine-learned potential)

(barrier, reaction energy; kJ/mol)
CC(C)N=C=C=NC(=S)Br>>CC(C)N=C=C1N=C(Br)S1  74 ± 9  -61 ± 3
C=C(C=S)C(=C)CC>>C=C(CC)C1=CSC1  125 ± 2  -6 ± 2
C/N=N/C(=C\N)ON>>CN1N=C(ON)C1N  174 ± 2  25 ± 3
CS(=O)(=O)C(Br)C[O-]>>CS1(=O)([O-])OCC1Br  91 ± 2  87 ± 2
CC1=CO[SiH2]C1=C=O>>CC1=C2[SiH2]OC1C2=O  357 ± 2  308 ± 3
C=C(OC)C(=C)C(C)C>>COC1=C(C(C)C)CC1  187 ± 2  34 ± 2
CC1=C(C=O)NOC1>>CC12CONC1=CO2  272 ± 2  179 ± 2
C=C(N)N=C=C=C1CC1>>NC1=NC(=C=C2CC2)C1  125 ± 3  -30 ± 3
ONSC(=C=NF)N=S>>ONSC1=NS/C1=N\F  21 ± 9  -150 ± 9
C=N/C(C#N)=C/C>>CC1CN=C1C#N  176 ± 2  36 ± 2
C=C(C)/N=C(\C)C(C)ON>>CC1=N[C@@](C)([C@H](C)ON)C1  174 ± 3  6 ± 3
C#CC(Br)C[O-]>>[CH-]=C1OCC1Br  79 ± 2  71 ± 2